Calculated relative energies of isomers, kJ/mol (electronic energies, gas phase; best shapes found; ±3 kJ/mol)

| isomer | energy |
|---|---|
| CC1=CC(C)(C)OC(C)=N1 | 0 |
| CC1=CC(C)=NC(C)(C)O1 | 3 |
| C=C(C)N/C(C)=C\C(C)=O | 31 |
| CC(=O)/C=C(/C)N=C(C)C | 38 |
| C=C(O)/C=C(/C)N=C(C)C | 83 |
| CC1=C[C@H](C)O[C@@]2(C)CN12 | 138 |
| CC1=C2C(C)N2C(C)(C)O1 | 249 |